Partners for N#CCCC(N)=O: lowest calculated barriers found (gas phase, no zero-point energy; relative to separate molecules; closed-shell steps only; from a machine-learned potential, ±0.8 kcal/mol)

barrier and reaction energy in kcal/mol
phosphaethene → CPOC(=N)CCC#N   33   -21
hydroxylamine → N#CCCC(N)(O)ON   37   -1
water → N#CCCC(N)(O)O   40   4
pyridine → NC(=O)CCC1=N[C@H]2C=C[C@@H]1C=N2   43   15
methyl vinyl ether → COC(C)OC(=N)CCC#N   44   -8
imidazole → N=C(CCC(N)=O)C1C=NC=N1   45   10
nitric acid → NC(=O)CCC1=NON(O)O1   47   25
trimethylamine → CN(C)CC(N)(O)CCC#N   83   1